[1,2] shift of a group, calculated reaction energy and barrier (gas phase, electronic energies; closed-shell steps only; machine-learned potential)

(reaction energy, barrier; eV)
O=CN(Cc1ccccc1)C[N+](=O)[O-]>>O=CN(CON=O)Cc1ccccc1  0.00 ± 0.04  2.08 ± 0.04
C=CC(C)(C)C#COCC>>C=C/C(C)=C(/C)[C]OCC  +0.66 ± 0.02  2.96 ± 0.02
CC(=O)OCN(C=O)C[N+](=O)[O-]>>CC(=O)OCN(C=O)CON=O  +0.13 ± 0.04  2.43 ± 0.04
S=NCC1=C2CC(C1)O2>>S=NC[C@@]12[C]O[C@@H](C1)C2  -1.27 ± 0.09  0.42 ± 0.09
O=CN(CC1CO1)C[N+](=O)[O-]>>O=CN(CON=O)CC1CO1  0.00 ± 0.03  2.18 ± 0.03
N[C@H]([SiH3])B[C@@H](O)CO>>[NH2+]=C[BH-]([SiH3])C(O)CO  +0.25 ± 0.02  0.56 ± 0.02